Calculated reactions (electronic energies, gas phase)

reactant: C=C(S)N(C)/C(Br)=C/OC
product: CO/C=C(\Br)N(C)C(C)=S
barrier: 41.5 ± 0.7 kcal/mol

reactant: C=C(S)N(C)/C(Br)=C/OC
product: C#CS.C/N=C(\Br)COC
barrier: 69.7 ± 0.8 kcal/mol

reactant: C=C[SiH2]C(C)(O)OC
product: C=C[Si@@H](O)[C@H](C)OC
barrier: 37.3 ± 0.6 kcal/mol

reactant: C=C[SiH2]C(C)(O)OC
product: C=C[SiH2]C(C)=O.CO
barrier: 43.8 ± 0.6 kcal/mol

reactant: C=C[SiH2]C(C)(O)OC
product: C=C[SiH2]C(=C)O.CO
barrier: 58.5 ± 0.6 kcal/mol

reactant: C=C[SiH2]C(C)(O)OC
product: COC1(C)OCC[SiH2]1
barrier: 68.4 ± 0.6 kcal/mol

reactant: C=C[SiH2]C(C)(O)OC
product: C.C=C[SiH2]C(=O)OC
barrier: 78.7 ± 0.6 kcal/mol

reactant: C=CNC#C/C=C(\C)C(C)Cl
product: C/C(=C\C1=[C-][NH+]=CC1)C(C)Cl
barrier: 41.6 ± 0.8 kcal/mol

reactant: C=CNC#C/C=C(\C)C(C)Cl
product: C#C.C/C(=C\C=C=N)C(C)Cl
barrier: 65.4 ± 0.8 kcal/mol

reactant: C=CNC#C/C=C(\C)C(C)Cl
product: C/C=N/C#C/C=C(\C)C(C)Cl
barrier: 66.0 ± 0.8 kcal/mol

reactant: C=CNC#C/C=C(\C)C(C)Cl
product: C=CNC#C[C@@H]1C[C@@H]1[C@H](C)Cl
barrier: 73.4 ± 2.1 kcal/mol

reactant: BCC(Cl)(CC)OC
product: CC/C(C[BH2-]Cl)=[O+]\C
barrier: 1.2 ± 0.6 kcal/mol

reactant: BCC(Cl)(CC)OC
product: B/C=C(\CC)OC.Cl
barrier: 26.3 ± 0.6 kcal/mol

reactant: BCC(Cl)(CC)OC
product: B/C=C(/CC)OC.Cl
barrier: 29.2 ± 0.6 kcal/mol

reactant: BCC(Cl)(CC)OC
product: BC/C(=C/C)OC.Cl
barrier: 37.0 ± 0.6 kcal/mol

reactant: BCC(Cl)(CC)OC
product: B/C=C(\Cl)CC.CO
barrier: 54.3 ± 0.6 kcal/mol